Calculated relative energies of isomers, kcal/mol (gas phase, electronic energies; best shapes found)

isomer,energy
C[Si](=N)C=C=CC(=O)Cl,0.0
C/[Si-]=[NH+]/C=C=CC(=O)Cl,7.7 ± 0.7
C[Si@H]1N[C@@H]1C#CC(=O)Cl,18.5 ± 0.6

isomer,energy
[NH2+]=C1C[SiH2]OC(O)C1,0.0
[NH2+]=C(C[SiH3])CC(=O)O,22.9 ± 0.6
[NH3+]/C(=C\C(=O)O)C[SiH3],35.8 ± 0.6
OC1(O)CC(C[SiH3])=[NH+]1,55.0 ± 0.6
N=C(C[SiH3])CC(O)=[OH+],64.1 ± 0.6

isomer,energy
C/C(CC=O)=C(/N)Cl,0.0
C=C(C)C(N)(Cl)C=O,1.3 ± 0.6
C=C1C[C@H](O)[C@]1(N)Cl,12.5 ± 0.6

isomer,energy
C1O[SiH2]1,0.0
O=C[SiH3],8.1 ± 0.2
C1[OH+][SiH-]1,31.3 ± 0.2

isomer,energy
C/C(O)=N\C[SiH](C)O,0.0
CC(=O)NC[SiH2]CO,39.4 ± 0.6
C/C(O)=N\C[SiH2]CO,50.5 ± 0.6

isomer,energy
C=C1OCCSC1C,0.0
C=CC1(C)OCCS1,1.3 ± 0.6
C=C(CCO)C(C)=S,6.0 ± 0.6
C=C=C(C)SCCO,22.7 ± 0.6